Addition, calculated (electronic energies, gas phase; relative to separate molecules; closed-shell steps only; from a machine-learned potential)

(barrier; kJ/mol)
C=CO.Oc1ccccc1 | C[C@H](O)[C@H]1C=CC=CC1=O | 132 ± 2
C#CC/C=C/O.CBC | C#CCC(CO)B(C)C | 13 ± 3
C=CC/C=C/O.F | O/C=C/CCCF | 206 ± 2
NO.O/C=C/c1ccco1 | NO[C@H]1C=CO[C@@H]1/C=C/O | 275 ± 3
Cl.O/C=C\F | OC(Cl)CF | 130 ± 1
CC(=S)C1CO1.FC1CC=C1Br | C=C(S[C@]1(Br)CC[C@@H]1F)[C@H]1CO1 | 118 ± 4
CCO.O/C=C/C1CC1 | CCOC(O)CC1CC1 | 211 ± 2
CS/C=C\O.Nc1ccccc1 | CS[C@H](C=O)[C@]1(N)C=CC=CC1 | 170 ± 4
C#N.C=C(C)/C=C/O | C=C(C)C(C=N)C=O | 97 ± 2
CO.O/C=C\c1ccco1 | COC(CO)c1ccco1 | 264 ± 2